Calculated reactions, lowest barriers found (gas phase, no zero-point energy; relative to separate molecules; products in contact; closed-shell steps only)

{"reactant": "N[C@H]1C(=C(S)S)[C@@H]1S", "reactions_kcal_mol": [{"product": "N/C=C(/CS)C(=S)S", "reaction_energy": -38.1, "barrier": 21.2, "error": 2.1}, {"product": "NC(C=S)C=C(S)S", "reaction_energy": -16.0, "barrier": 43.5, "error": 0.6}]}
{"reactant": "C=C(N=O)OC.CN=C1CCC1", "reactions_kcal_mol": [{"product": "C/N=C1\\CCC/C(OC)=N\\OC1", "reaction_energy": -55.4, "barrier": 63.3, "error": 2.2}]}
{"reactant": "CC1=CC=C=CC1O", "reactions_kcal_mol": [{"product": "C#C/C=C\\C(C)=C\\O", "reaction_energy": -14.9, "barrier": 22.2, "error": 0.3, "type": "ring opening"}, {"product": "C[C@H]1C=CC#C[C@H]1O", "reaction_energy": 12.1, "barrier": 46.5, "error": 0.3, "type": "[1,5] hydrogen shift"}, {"product": "C#CC/C=C(/C)C=O", "reaction_energy": -17.7, "barrier": 49.5, "error": 0.3}, {"product": "C[C@]12C=CC1=C[C@H]2O", "reaction_energy": 27.7, "barrier": 50.5, "error": 0.4, "type": "ring closure (ring of 4)"}]}
{"reactant": "C#CC(=N)SC.FC1CN1S", "reactions_kcal_mol": [{"product": "C=C=C([NH-])SC.FC1C[N+]1=S", "reaction_energy": 32.2, "barrier": 41.2, "error": 2.2, "type": "hydrogen transfer between molecules"}, {"product": "CSC(=N)/C=C/SN1CC1F", "reaction_energy": -40.9, "barrier": 45.5, "error": 0.8, "type": "addition"}, {"product": "CSC(N)=C=CC1(F)CN1S", "reaction_energy": -21.0, "barrier": 57.9, "error": 0.8, "type": "addition"}]}
{"reactant": "C/N=C(\\O)C(NCl)OC(C)C", "reactions_kcal_mol": [{"product": "CN[C@]1(O)[C@H](OC(C)C)N1Cl", "reaction_energy": 18.8, "barrier": 42.6, "error": 0.8}, {"product": "CN/C(O)=C(/NCl)OC(C)C", "reaction_energy": 9.2, "barrier": 71.2, "error": 0.8, "type": "[1,3] hydrogen shift"}]}
{"reactant": "C=NC/N=C\\Cl.O=CC1=CNC1", "reactions_kcal_mol": [{"product": "C=N/C=N/[C@H](Cl)[C@H]1NC[C@@H]1C=O", "reaction_energy": -27.9, "barrier": 33.6, "error": 0.9, "type": "addition"}]}
{"reactant": "CC/C(N)=N\\C(C)(C)C", "reactions_kcal_mol": [{"product": "CCC(=N)NC(C)(C)C", "reaction_energy": -4.8, "barrier": 42.0, "error": 0.6, "type": "[1,3] hydrogen shift"}]}
{"reactant": "C1=C2SC2=NO1.C=C(C#N)CS", "reactions_kcal_mol": [{"product": "SCC1=C=NC23SC2=CON3C1", "reaction_energy": 19.1, "barrier": 37.8, "error": 0.8, "type": "[4+2] cycloaddition"}]}